Computed reactions and their energies (gas phase, electronic energies; reactants and products apart; ±0.04 eV)

reaction, reaction energy (eV)
O/C=C\C(O)=S>>O.O=CC=C=S  1.32
C=C(O)CC=N.O=CNC(Cl)Cl>>N=CCC(=O)CC(O)NC(Cl)Cl  -0.52
C#C[C@@H]1O[C@H]1N.CC(F)C#CF>>C#C[C@@H]1O[C@H]1[NH2+]/C(=[C-]\F)[C@@H](C)F  0.51
C#C[C@@H]1O[C@H]1N.CC(F)C#CF>>CC(F)=C=C(F)/C=C/[C@@H]1O[C@H]1N  -2.67